Calculated relative energies of isomers, kcal/mol (electronic energies, gas phase; best shapes found; from a machine-learned potential)

C[C@@H]1CC=C[C@@H]1[C@@H]1C[C@H]1Br < C=C(C)/C(=C/C)[C@@H]1C[C@H]1Br < C=C[C@@H](C(=C)C)[C@@H]1C[C@H]1Br < C=C1C[C@H](C)[C@@H]1[C@@H]1C[C@H]1Br
0.0, 11.4 ± 0.7, 16.6 ± 0.7, 20.2 ± 0.7

---

CP(C)/C=C/C(=O)OCF < CP1CC1/C=C(\O)OCF < CP(C)C=C=C(O)OCF
0.0, 30.2 ± 0.7, 43.0 ± 0.7

---

CS/C=C/C(=O)OCN < NCO/C(O)=C/C1CS1 < CSC=C=C(O)OCN
0.0, 25.8 ± 0.6, 45.2 ± 0.6

---

C/C(Cl)=C(/C)C(Cl)C(N)=O < C=C([C@@H](Cl)C(N)=O)[C@@H](C)Cl < C/C(=C/Cl)C(C)(Cl)C(N)=O < C=C1[C@@H](Cl)[C@](N)(O)[C@]1(C)Cl
0.0, 0.4 ± 0.7, 1.8 ± 0.7, 24.5 ± 0.7

---

CO[C@@H]1CCOC(=O)[C@@H]1F < CO/C=C/C(=O)OCCF < O/C(=C\C1CO1)OCCF
0.0, 3.3 ± 0.7, 36.2 ± 0.7

---

C=C(C)C(=C)O < CC1(C)CC1=O < C#CC(C)(C)O < C=C1OC1(C)C
0.0, 14.9 ± 0.2, 19.0 ± 0.2, 19.1 ± 0.2

---

C#C/C=C\C(=O)OCBr < O=C=CC=C=COCBr < BrCOC1=CC=C=CO1
0.0, 19.1 ± 0.6, 36.9 ± 0.7

---

COC(=O)SC(C)(N)F < COC(=O)C(C)(F)SN < COC(C)(SN)C(=O)F < CO[C@@]1(O)NS[C@@]1(C)F
0.0, 13.2 ± 0.6, 20.3 ± 0.6, 36.0 ± 0.6

---

C=C/C=C\CC(=O)OCO < O=C(/C=C/C1CC1)OCO < OCOC(O)=C=CC1CC1
0.0, 6.0 ± 0.4, 53.1 ± 0.4

---

O=N/C=C1/OC1CCl < C=C(C=O)/C=N\OCl < C=CC(=O)/C=N\OCl < ClO/N=C\[C@@]12C[C@@H]1O2
0.0, 1.7 ± 0.6, 5.3 ± 0.6, 56.9 ± 0.6